Isomers, calculated energies in eV (gas phase, electronic energies; best shapes found; from a machine-learned potential)

CC1CSN(C)C1=N  0.00
CC1=CSN(C)C1N  0.40 ± 0.02
CC1=NCN(C)SC1  0.43 ± 0.02
C[C@]12CSCN[C@H]1N2  0.55 ± 0.02
C=C1CSN(C)C1N  0.65 ± 0.02
CN1SC[C@]2(C)N[C@H]12  0.96 ± 0.02
C=N[C@H]1N[C@@]1(C)CS  1.13 ± 0.02

---

C#CC(C)C(=O)[O-]  0.00
C#C/C(C)=C(/[O-])O  0.43 ± 0.01
CC1[C-]=COC1=O  0.87 ± 0.01

---

C=CCC(C)C(=O)[O-]  0.00
C=CC/C(C)=C(\[O-])O  1.05 ± 0.02
[CH2-]/C=C\C(C)C(=O)O  1.25 ± 0.01
[CH-]=CCC(C)C(=O)O  2.18 ± 0.01
C=COC(=O)C([CH2-])C  2.93 ± 0.02

---

CC(C(=O)[O-])C(C)(C)C  0.00
C/C(=C(/[O-])O)C(C)(C)C  1.12 ± 0.02
CO/C([O-])=C\C(C)(C)C  1.69 ± 0.02

---

C/C=C/C(CC)CN  0.00
C/C=C(\CN)C(C)C  0.02 ± 0.02
C=CC(C)(CC)CN  0.07 ± 0.02
CC[C@]1(CN)C[C@H]1C  0.25 ± 0.02
CCCC1(CC)CN1  0.36 ± 0.02

---

O=C(F)[C@H]1CN[C@@H](S)C1=O  0.00
O=CC(CNC=S)C(=O)F  0.03 ± 0.03
O=C(F)[C@H]1CN[C@H]2S[C@]21O  0.17 ± 0.03
O=C1/C(=C(\O)F)CNC1S  0.31 ± 0.03
O=C1[C@H]2NC[C@@H]1[C@](O)(F)S2  0.38 ± 0.03
O=C(F)[C@H]1C[NH2+][C@@H]([S-])C1=O  0.87 ± 0.03
O=C1[C@H](S)N2C[C@@H]1[C@@]2(O)F  1.50 ± 0.03
O=C(F)[C@H]1CN2[C@@H](S)[C@]12O  1.66 ± 0.03

---

CC(=C=S)[C@H]1CO[C@@H](C)S1  0.00
CC(=C=S)[C@H]1CO[C@H](C)S1  0.03 ± 0.03
C/C(=C\CO)C(=S)CC=S  0.38 ± 0.03
C=CSC(CO)C(C)=C=S  0.68 ± 0.03

---

C=CC(=C)C(=C)F  0.00
C=C(F)C1=CCC1  0.24 ± 0.02
C/C(F)=C1\C=CC1  0.33 ± 0.02
C/C(F)=C1/[C@@H]2C[C@H]12  1.44 ± 0.02
FC1=C2CCC2C1  1.60 ± 0.02

---

O[C@H]1[SiH2][C@@H]2C=N[C@H]1CC2  0.00
O=C[SiH2]C1C=NCCC1  0.52 ± 0.03
[C-]#[N+][C@H]1CCC[SiH2][C@@H]1O  0.56 ± 0.03
O[C@@H]([SiH3])[C@@H]1CC=CC=N1  0.73 ± 0.03

---

CCC(C)C(=O)[O-]  0.00
CC/C(C)=C(\[O-])O  1.12 ± 0.01
CC/C(C)=C(/[O-])O  1.12 ± 0.01
C/C=C(/[O-])OCC  1.72 ± 0.01
CC/C=C(/[O-])OC  1.75 ± 0.01
[CH2-]C(C)C(=O)OC  3.00 ± 0.01